Computed reactions, easiest found (gas phase, electronic energies; products apart; closed-shell steps only; from a machine-learned potential)

reactant: C#CC(=O)C(C)(C)C
product: C=C(C)C.C=C=C=O
barrier: 56.7 ± 0.3 kcal/mol
reaction energy: 29.6 ± 0.3 kcal/mol

reactant: C#CC(=O)C(C)(C)C
product: CC(C)(C)C1=CC1=O
barrier: 72.4 ± 0.3 kcal/mol
reaction energy: 7.2 ± 0.3 kcal/mol

reactant: C#CC(=O)C(C)(C)C
product: C#CC(C)(C)C(C)=O
barrier: 121.5 ± 0.3 kcal/mol
reaction energy: -2.7 ± 0.3 kcal/mol

---

reactant: CO/C(C)=N/O
product: CO/C(C)=[NH+]/[O-]
barrier: 57.7 ± 0.4 kcal/mol
reaction energy: 18.6 ± 0.4 kcal/mol

reactant: CO/C(C)=N/O
product: COC(C)N=O
barrier: 85.8 ± 0.5 kcal/mol
reaction energy: 22.9 ± 0.4 kcal/mol

reactant: CO/C(C)=N/O
product: CO.COC#N
barrier: 105.3 ± 0.4 kcal/mol
reaction energy: 2.1 ± 0.4 kcal/mol

---

reactant: O=CN(O)C1N=N1
product: N#N.[CH]N(O)C=O
barrier: 18.4 ± 0.5 kcal/mol
reaction energy: -22.0 ± 0.5 kcal/mol

reactant: O=CN(O)C1N=N1
product: O=CN([O-])C1N=[NH+]1
barrier: 61.9 ± 2.1 kcal/mol
reaction energy: 37.8 ± 2.1 kcal/mol

reactant: O=CN(O)C1N=N1
product: O/N=C/ON1C=N1
barrier: 66.8 ± 0.5 kcal/mol
reaction energy: 57.7 ± 0.5 kcal/mol

reactant: O=CN(O)C1N=N1
product: O/N=C/OC1N=N1
barrier: 67.5 ± 0.5 kcal/mol
reaction energy: 11.0 ± 0.5 kcal/mol